Computed reactant, transition state and product (gas phase, no zero-point energy; ±0.6 kcal/mol)

C/C=C(\C)C1CN1C → C=NC/C=C(/C)CC

Start (Å)
C 0.412 -1.228 -2.377
C 0.777 -0.531 -1.104
C 0.115 0.463 -0.499
C -1.138 1.105 -1.021
C 0.586 1.051 0.786
C 1.377 0.298 1.785
N -0.008 0.656 2.083
C -0.931 -0.469 2.066
H 1.241 -1.197 -3.084
H -0.462 -0.801 -2.860
H 0.204 -2.282 -2.181
H 1.677 -0.893 -0.621
H -1.418 0.752 -2.009
H -1.972 0.916 -0.343
H -1.012 2.188 -1.070
H 0.742 2.123 0.742
H 1.577 -0.746 1.576
H 2.130 0.804 2.372
H -0.867 -0.980 3.026
H -0.724 -1.193 1.271
H -1.948 -0.097 1.946

Saddle point (Å), 30.3 kcal/mol above the start
C -0.459 -1.538 -1.671
C 0.230 -0.769 -0.578
C 0.273 0.636 -0.560
C -0.529 1.423 -1.562
C 0.815 1.293 0.526
C 1.325 0.644 1.763
N -0.049 0.515 2.213
C -0.562 -0.722 1.971
H 0.149 -1.551 -2.578
H -1.422 -1.101 -1.927
H -0.624 -2.572 -1.372
H 1.056 -1.289 -0.105
H -0.281 1.142 -2.584
H -1.599 1.253 -1.426
H -0.346 2.489 -1.444
H 0.691 2.366 0.585
H 1.860 -0.300 1.626
H 1.897 1.320 2.390
H 0.080 -1.574 2.222
H -0.551 -0.893 0.710
H -1.594 -0.839 2.287

Product (Å), -13.7 kcal/mol from the start
C 0.537 -1.376 -1.845
C -0.474 -0.897 -0.803
C -0.412 0.592 -0.589
C -1.193 1.412 -1.575
C 0.288 1.179 0.388
C 1.098 0.474 1.435
N 0.430 0.582 2.728
C 0.122 -0.506 3.296
H 1.555 -1.198 -1.498
H 0.411 -0.843 -2.786
H 0.424 -2.441 -2.044
H -0.312 -1.430 0.134
H -0.907 1.170 -2.600
H -2.259 1.199 -1.484
H -1.038 2.478 -1.420
H 0.262 2.260 0.468
H 1.288 -0.570 1.163
H 2.064 0.972 1.533
H 0.346 -1.487 2.866
H -1.482 -1.157 -1.136
H -0.389 -0.478 4.252

Changing bonds at start, saddle and product (Å; atoms numbered as listed): C5–N7 1.48, 2.05, 2.42; C8–H20 1.10, 1.27, 4.76; C2–H20 2.89, 1.51, 1.09